Isomers, calculated energies in kcal/mol (gas phase, no zero-point energy; best shapes found; ±0.6 kcal/mol)

| isomer | energy |
|---|---|
| CSN1NC=CCS1 | 0.0 |
| C=CC(NN=S)SC | 1.0 |
| CS/N=[NH+]/[CH-]C1CS1 | 13.2 |

---

| isomer | energy |
|---|---|
| CB1OC(=N)C(C)(C)O1 | 0.0 |
| CBOC(C)(C#N)CO | 58.9 |
| CBOC1(C)COC1=N | 70.6 |
| CBOC(C)COC#N | 72.4 |
| CB1N[C@H]2OC[C@]2(C)O1 | 80.4 |

---

| isomer | energy |
|---|---|
| OCc1ncc[nH]1 | 0.0 |
| OCC1=NCC=N1 | 14.2 |
| O=C1CNCC=N1 | 15.0 |
| COC1=NCC=N1 | 15.8 |
| O=CC1N=CCN1 | 20.6 |
| C1=NC2(CO2)NC1 | 37.0 |

---

| isomer | energy |
|---|---|
| COC1(C(=N)O)CC1 | 0.0 |
| COC1=C(O)NCC1 | 1.2 |
| COC1=C([O-])[NH2+]CC1 | 17.5 |
| CO[C@]12CCN1[C@H]2O | 30.9 |
| COC1=C([OH2+])[N-]CC1 | 79.9 |